[1,2] hydrogen shift: 6 computed examples (gas phase, no zero-point energy; closed-shell steps only; from a machine-learned potential)

reaction energy, barrier in kcal/mol
C=NC1C(=O)NN=C1C>>C=NC1=C([O-])[NH+]=NC1C  31.9 ± 0.6  43.6 ± 0.7
CC(=O)N1CC(Cl)=C1C>>CC(=O)[N+]1=CC(Cl)[C-]1C  43.7 ± 2.1  66.1 ± 0.7
SCCO[C@@]12C=N[SiH2][C@@H]1C2>>SCCO[C@@]12C=[NH+][SiH-][C@@H]1C2  28.0 ± 0.7  68.9 ± 0.7
CO/C([O-])=C(\C)C#N>>[CH2-][OH+]C(=O)[C-](C)C#N  73.2 ± 0.6  84.8 ± 0.6
CCC1(C)C=NNCO1>>CCC1(C)[C]NNCO1  35.8 ± 0.6  80.2 ± 0.6
CC1=C[SiH2]NC1(C)C>>CC1=C[SiH-][NH2+]C1(C)C  33.9 ± 0.6  71.4 ± 0.6